Loss of hydrogen cyanide, calculated barrier and reaction energy (electronic energies, gas phase; products apart; closed-shell steps only)

(barrier, reaction energy; kJ/mol)
- CC(=N)C(C)C=N → C#N.C/C=C(/C)N: 185 ± 2, +50 ± 2
- CC(C=N)/N=C/CO → C#N.C/C=N\CCO: 197 ± 2, +43 ± 2
- CC(C=N)/N=C/CO → C#N.C/C=N/CCO: 199 ± 2, +32 ± 2
- C=NC/C(CO)=C(\F)S → C#N.C=C(CO)C(F)S: 205 ± 3, +11 ± 3
- C=NC1(C)CCOC(C)=N1 → C#N.CC1=NC(C)OCC1: 210 ± 3, +53 ± 3
- C=NB(CC=S)OC → C#N.COBCC=S: 232 ± 2, +119 ± 2
- [C-]#[N+]C(N)=C=C=O → C#N.N=C=C=C=O: 369 ± 2, -1 ± 2
- N=CC(Cl)CCCl → C#N.ClCCCCl: 434 ± 9, +38 ± 2